Loss of ketene, calculated (electronic energies, gas phase; products apart; closed-shell steps only; ±0.7 kcal/mol)

(barrier, reaction energy; kcal/mol)
- C=COC(C#N)(C=N)C(=C)C → C=C(C)/C(C#N)=C\N.C=C=O: 48.9, -11.0
- [BH3-]/[O+]=C(/Cl)COC(C)=O → C=C=O.[BH3-]/[O+]=C(/Cl)CO: 70.6, 38.6
- C#C/C(=C\OC)SC(=C)O → C#CC(=S)COC.C=C=O: 39.0, 18.9
- C#COC(C)(F)F → C=C(F)F.C=C=O: 45.3, -2.2
- CCC([SiH2]C)C(C)=O → C=C=O.CCC[SiH2]C: 90.3, 30.0
- C=C(O)OCC(C)SCC → C=C=O.CCSC(C)CO: 46.1, 13.9
- CN/C(=N/F)C(C)=O → C=C=O.CN/C=N/F: 86.7, 28.1
- CC[C@H]1CC[C@@H](C(C)=O)N1 → C=C=O.CCC1CCCN1: 94.1, 31.3
- C=C(N)NC(=C)O → C=C=O.CC(=N)N: 29.7, 4.4
- C#C/C(=C\OC)SC(=C)O → C#C/C(S)=C\OC.C=C=O: 50.3, 15.5
- C=C(O)C(O)C#C/N=C\O → C=C=O.OC=C=C/N=C\O: 51.1, 15.7
- C#CO[C@]1(C)O[C@@H]1[C@@H]1CN1 → C=C1O[C@@H]1[C@@H]1CN1.C=C=O: 39.6, -4.6